Loss of water, calculated reaction energy and barrier (gas phase, electronic energies; products apart; closed-shell steps only; machine-learned potential)

(reaction energy, barrier; kJ/mol)
C/C(=C/O)C(O)CF → C/C(C=O)=C/CF.O: +36 ± 2, 150 ± 2
CC(N)(O)C(C)(C)CNO → CC(N)(O)C(C)(C)C=N.O: -131 ± 3, 242 ± 3
OCC(O)(CO)CC(O)S → O.O/C=C(\CO)CC(O)S: +65 ± 3, 327 ± 3
CB(NS)C(O)(O)F → CB(NS)C(=O)F.O: +12 ± 2, 182 ± 2
C=CC(O)(O)ON=C=CC → C=CC(=O)ON=C=CC.O: 0 ± 3, 173 ± 3
CC/C(C)=C/C(C)(O)CC → CCC(C)=C=C(C)CC.O: +88 ± 2, 331 ± 2
CC(F)(C=O)OC(S)=C=CO → C#CC(=S)OC(C)(F)C=O.O: +20 ± 3, 175 ± 3
CC(NO)N(C)C → CC(=N)N(C)C.O: -157 ± 2, 260 ± 2
C[C@@H](N)C[C@H](C)NO → CC(=N)CC(C)N.O: -120 ± 2, 248 ± 2
C[O+](CCCO)[B-](F)(F)F → C=CC[O+](C)[B-](F)(F)F.O: +65 ± 3, 294 ± 3
C=C(CN(N)C=O)C(=O)O → C=C1CN(C=O)NC1=O.O: +49 ± 3, 234 ± 3
C=CBC(C)(O)C=O → C=CBC(=C)C=O.O: +41 ± 2, 275 ± 2
CC(N)(O)C(C)(C)CNO → CC(=N)C(C)(C)CNO.O: +35 ± 3, 185 ± 3
O=C(O)C/C=[NH+]\[B-](F)(F)F → O.[O+]#C/C=C/N[B-](F)(F)F: +125 ± 3, 294 ± 3
CCCCN(O)O → CCC/C=N/O.O: -107 ± 2, 225 ± 2
B[C@@H](CO)[C@@H](C)O → BC(=C)C(C)O.O: +30 ± 2, 183 ± 2
NC#CPO → N=C=C=P.O: +126 ± 1, 211 ± 2
C/C(O)=C(/C)[C@@H](C)[C@H](N)O → C=C=C(C)[C@@H](C)[C@H](N)O.O: +112 ± 3, 347 ± 3
CCC1(O)OCCOP1 → C/C=C1\OCCOP1.O: +62 ± 3, 289 ± 3
CCO[C@@H](PC)[C@H](N)O → CCOC(C=N)PC.O: +58 ± 3, 245 ± 3
CC(C)(O)C(C)(C)C#N → C=C(C)C(C)(C)C#N.O: +70 ± 3, 295 ± 3